Loss of hydrogen bromide, calculated (gas phase, no zero-point energy; products apart; closed-shell steps only)

(reaction energy, barrier; kcal/mol)
- CC(=O)/C(=C(/C)N)C(O)Br → Br.CC(=O)/C(C=O)=C(/C)N: 7 ± 1, 22 ± 1
- C#C[C@]12C[C@H]1[C@@]2([SiH3])Br → Br.C#C[C@]12C[C@H]1C2=[SiH2]: 44 ± 1, 49 ± 1
- ClC(CCBr)C1CCC1 → Br.C=CC(Cl)C1CCC1: 24 ± 1, 62 ± 1
- ONC1(Br)CCC=C=C1F → Br.ONC1=C(F)C#CCC1: 33 ± 1, 37 ± 1
- C=C(Br)CCNO → Br.C#CCCNO: 32 ± 1, 68 ± 1
- CC(=O)/C(=C(/C)N)C(O)Br → Br.C=C(N)/C(=C\O)C(C)=O: 23 ± 1, 28 ± 1
- Fc1ccc(CCC(Cl)Br)cc1 → Br.Fc1ccc(C/C=C/Cl)cc1: 19 ± 1, 55 ± 1
- OCCCCC(Cl)Br → Br.OCCC/C=C\Cl: 18 ± 1, 55 ± 1
- CN[C@H](O)[C@H]1C[C@@H]1Br → Br.CNC(O)C1C=C1: 45 ± 1, 75 ± 1
- C=C[C@](C)([C@@H](P)S)[C@@H](C)Br → Br.C=CC(C)(C=C)C(P)S: 23 ± 1, 54 ± 1
- BN(/C=C(/C)Br)CC → BN(C#CC)CC.Br: 34 ± 1, 76 ± 2
- CC#CC1=CC[C@H](C)[C@@H]1Br → Br.CC#CC1=CC(C)C=C1: 19 ± 1, 37 ± 1